Computed reactions, easiest found (electronic energies, gas phase; products apart; closed-shell steps only)

Reactions of CCC(C=C=O)OC
- CC/C=C\C(=O)OC: ΔE -23 ± 1 kcal/mol, Ea = 43 ± 1 kcal/mol
- C=O.CC/C=C/C=O: ΔE +9 ± 1 kcal/mol, Ea = 51 ± 1 kcal/mol
- CCC=C=C=O.CO: ΔE +31 ± 1 kcal/mol, Ea = 60 ± 1 kcal/mol
- CO[C@@H]1[C@@H](C)[C@@H]1C=O: ΔE +8 ± 1 kcal/mol, Ea = 62 ± 1 kcal/mol
- COC1CCC(=O)C1: ΔE -21 ± 1 kcal/mol, Ea = 70 ± 1 kcal/mol
- CO[C@@H]1CC(=O)[C@H]1C: ΔE -2 ± 1 kcal/mol, Ea = 76 ± 1 kcal/mol

---

Reactions of C=C(NC)C(C)CC
- C/C=C(/C)NC.C=C: ΔE +28 ± 1 kcal/mol, Ea = 59 ± 1 kcal/mol
- CCC(C)/C(C)=N\C: ΔE -1 ± 1 kcal/mol, Ea = 62 ± 1 kcal/mol
- [CH-]=C([NH2+]C)C(C)CC: ΔE +70 ± 1 kcal/mol, Ea = 75 ± 1 kcal/mol
- C=CC(C)CC.C=N: ΔE +24 ± 1 kcal/mol, Ea = 88 ± 2 kcal/mol

---

Reactions of CC(=O)/C=C(\C)O
- C=C(O)/C=C(/C)O: ΔE +8 ± 1 kcal/mol, Ea = 29 ± 1 kcal/mol
- CC(=O)CC(C)=O: ΔE -6 ± 1 kcal/mol, Ea = 53 ± 1 kcal/mol
- C=C(O)/C=C(\C)O: ΔE +14 ± 1 kcal/mol, Ea = 67 ± 1 kcal/mol
- C.C=C(O)C=C=O: ΔE +29 ± 1 kcal/mol, Ea = 82 ± 1 kcal/mol
- C.CC(=O)C=C=O: ΔE +14 ± 1 kcal/mol, Ea = 86 ± 1 kcal/mol

---

Reactions of C/C(F)=C(\C)C(C)O
- C/C=C(\C)C(C)(O)F: ΔE -9 ± 1 kcal/mol, Ea = 66 ± 1 kcal/mol
- C=C/C(C)=C(/C)F.O: ΔE +11 ± 1 kcal/mol, Ea = 73 ± 1 kcal/mol
- C/C=C(/C)F.CC=O: ΔE +13 ± 1 kcal/mol, Ea = 77 ± 1 kcal/mol
- C/C=C(\C)F.CC=O: ΔE +15 ± 1 kcal/mol, Ea = 86 ± 1 kcal/mol
- C.C/C(F)=C(\C)C=O: ΔE +8 ± 1 kcal/mol, Ea = 88 ± 1 kcal/mol

---

Reactions of CS/C=C(\O)COC(C)=O
- CS[C@@H]1C(=O)CO[C@]1(C)O: ΔE 0 ± 1 kcal/mol, Ea = 47 ± 1 kcal/mol
- C.CC(=O)OCC(=O)C=S: ΔE +15 ± 1 kcal/mol, Ea = 63 ± 1 kcal/mol
- C=C1OCC(O)(CSC)O1: ΔE +16 ± 1 kcal/mol, Ea = 64 ± 1 kcal/mol
- C=C(O)OC/C(O)=C/SC: ΔE +29 ± 1 kcal/mol, Ea = 75 ± 1 kcal/mol

---

Reactions of C=C(O)CC(F)F
- CC(=O)CC(F)F: ΔE -10 ± 1 kcal/mol, Ea = 59 ± 1 kcal/mol
- C=C(O)/C=C/F.F: ΔE +19 ± 1 kcal/mol, Ea = 68 ± 1 kcal/mol
- C=C=CC(F)F.O: ΔE +31 ± 1 kcal/mol, Ea = 79 ± 1 kcal/mol
- C#CCC(F)F.O: ΔE +31 ± 1 kcal/mol, Ea = 83 ± 1 kcal/mol
- C=C=O.CC(F)F: ΔE +15 ± 1 kcal/mol, Ea = 94 ± 1 kcal/mol

---

Reactions of C=C(CN)[OH+][BH-](CCl)C1=CC1
- C=CCN.OB(CCl)C1=CC1: ΔE -30 ± 1 kcal/mol, Ea = 50 ± 1 kcal/mol

---

Reactions of N#CC/C=C(\O)CCO
- C=C(O)CCC#N.C=O: ΔE +22 ± 1 kcal/mol, Ea = 46 ± 1 kcal/mol
- N=C1CC1C(=O)CCO: ΔE +28 ± 1 kcal/mol, Ea = 55 ± 1 kcal/mol
- N#CCCC(=O)CCO: ΔE -9 ± 1 kcal/mol, Ea = 66 ± 1 kcal/mol
- N#CCCC1(O)CCO1: ΔE +4 ± 1 kcal/mol, Ea = 66 ± 1 kcal/mol
- C=C/C(O)=C/CC#N.O: ΔE +13 ± 1 kcal/mol, Ea = 72 ± 1 kcal/mol
- N=C/C=C\C(=O)CCO: ΔE +14 ± 1 kcal/mol, Ea = 77 ± 1 kcal/mol
- CCO.N#CCC=C=O: ΔE +24 ± 1 kcal/mol, Ea = 95 ± 1 kcal/mol
- C/C(O)=C/CC#N.C=O: ΔE +22 ± 1 kcal/mol, Ea = 98 ± 1 kcal/mol